Loss of hydrogen fluoride: 6 computed examples (gas phase, no zero-point energy; products apart; closed-shell steps only; from a machine-learned potential, ±0.5 kcal/mol)

barrier, reaction energy in kcal/mol
- N#CCC(F)CF → F.N#C/C=C\CF: 62, 14
- CC(=O)C(C)F → C=CC(C)=O.F: 63, 14
- COCCCF → C=CCOC.F: 63, 15
- C=CC(O)(O)CF → C=CC(=O)CO.F: 66, 5
- N#CCC(F)CF → F.N#CC/C=C\F: 69, 14
- CP(C)CCF → CP1CCC1.F: 95, 13